Calculated reaction energies (electronic energies, gas phase; reactants and products apart; closed-shell steps only; from a machine-learned potential, ±0.6 kcal/mol)

Start: CC1CC=NN1.CC1NN(C)S1
- CC1CN(C)NC=NN1.CC=S: energy change -9.5 kcal/mol


Start: C=NC1CCC(F)=C1S
- FC1=C2SCNC2CC1: energy change -12.2 kcal/mol
- CN1[C@H]2CC[C@]1(F)C2=S: energy change 17.4 kcal/mol
- C#N.FC1CCC=C1S: energy change 1.4 kcal/mol  (loss of hydrogen cyanide)
- F/C1=C\SC/N=C/CC1: energy change 21.9 kcal/mol


Start: C=C1CC([SiH2]O)=CCN1
- CC1=[NH+]CC=C([SiH2][O-])C1: energy change 33.6 kcal/mol  ([1,6] hydrogen shift)
- CC1=NCC=C([SiH2]O)C1: energy change -8.1 kcal/mol  ([1,3] hydrogen shift)
- C=C1[CH-]C([SiH2]O)=CC[NH2+]1: energy change 41.3 kcal/mol  (hydrogen shift)


Start: O=NC1=CCOC(S)S1
- C=CC(=S)N=O.O=CS: energy change 15.7 kcal/mol  (retro-[4+2] cycloaddition)
- [O-]/N=C1\CCOC2S[S+]12: energy change 12.8 kcal/mol
- O/N=C1/S[C@H]2OC[C@@H]1S2: energy change -29.7 kcal/mol
- O=N/C(S)=C/COC=S: energy change 3.8 kcal/mol
- O=N/C(=C/CO)SC=S: energy change 4.4 kcal/mol


Start: C[C@H](CO)[C@@]1(N)CN1
- CC(CO)C(=N)CN: energy change -13.2 kcal/mol
- CC(CO)C1=NC1.N: energy change 23.0 kcal/mol  (loss of ammonia)
- C=C(C)C1(N)CN1.O: energy change 13.2 kcal/mol  (loss of water)
- C/C(CO)=C1\CN1.N: energy change 29.0 kcal/mol  (loss of ammonia)
- C=O.CCC1(N)CN1: energy change 22.2 kcal/mol  (loss of formaldehyde)


Start: C=C(CC(C)(N)N)C(S)Br
- Br.C=C(C=S)CC(C)(N)N: energy change 13.3 kcal/mol  (loss of hydrogen bromide)
- CC(N)(N)C[C@]1(C)S[C@H]1Br: energy change -3.4 kcal/mol
- C=C(CC(C)=N)C(S)Br.N: energy change 12.4 kcal/mol  (loss of ammonia)
- C=C([CH-][C@](C)(N)[NH3+])[C@H](S)Br: energy change 51.1 kcal/mol  ([1,3] hydrogen shift)